Easiest computed reactions found for C#CCCF, by partner (gas phase, electronic energies; relative to the pair in contact; products in contact; ±0.5 kcal/mol)

| partner | products | barrier (kcal/mol) | reaction energy (kcal/mol) |
|---|---|---|---|
| hydroxide | O.[CH-]=C=CCF | 1 | -11 |
| acetaldehyde enolate | C=CO.[C-]#CCCF | 7 | 6 |
| methanethiolate | [CH-]=C(CCF)SC | 9 | 5 |
| methaniminium | [NH3+]CC=C=CCF | 10 | -31 |
| cyanomethanide | CC#N.[CH-]=C=CCF | 11 | -4 |